[R]CC(=O)NCC(F)(F)F: calculated barriers for 5 substituents R (gas phase, electronic energies; products apart; closed-shell steps only; lowest routes found; ±3 kJ/mol)

R = bromo: O=C(CBr)NCC(F)(F)F → NCC(F)(F)F.O=C=CBr

| R | barrier (kJ/mol) | reaction energy (kJ/mol) |
|---|---|---|
| H | 323 | 165 |
| fluoromethyl | 328 | 169 |
| isopropyl | 331 | 172 |
| bromo | 333 | 194 |
| chloro | 341 | 201 |